Isomers, calculated energies in kcal/mol (gas phase, no zero-point energy; best shapes found; machine-learned potential)

| isomer | energy |
|---|---|
| COC/N=C\C[Si](C)(C)C | 0.0 |
| COCN1CC1[Si](C)(C)C | 16.9 ± 0.7 |
| COC[NH+]1[CH-]C1[Si](C)(C)C | 68.7 ± 0.7 |

| isomer | energy |
|---|---|
| CC1C=C(CN)C=CC1 | 0.0 |
| C=C[C@H]1C(CN)[C@@H]1C=C | 32.4 ± 0.6 |
| C=C=CC(/C=C/C)CN | 35.8 ± 0.6 |

| isomer | energy |
|---|---|
| CC1=NCC(Cl)O1 | 0.0 |
| CC1=NC(Cl)CO1 | 1.0 ± 0.5 |
| CC(=O)/N=C/CCl | 7.1 ± 0.5 |
| C=C(Cl)/N=C(/C)O | 10.6 ± 0.5 |
| CC(=O)N1CC1Cl | 20.7 ± 0.5 |
| C=C(O)N1CC1Cl | 39.4 ± 0.5 |

| isomer | energy |
|---|---|
| CB(C)P(O)C=C=O | 0.0 |
| CB(C)P(O)C#CO | 32.5 ± 0.6 |
| CB(C)P(O)#CC=O | 39.5 ± 0.6 |

| isomer | energy |
|---|---|
| CC1=CCCCC1 | 0.0 |
| CC1C=CCCC1 | 1.9 ± 0.3 |
| C1CC[C@@H]2C[C@@H]2C1 | 12.6 ± 0.3 |

| isomer | energy |
|---|---|
| CS(=O)(=O)N1CC1 | 0.0 |
| CS1(=O)=NCCO1 | 9.2 ± 0.5 |
| C=S(=O)(O)N1CC1 | 48.1 ± 0.5 |
| CS1(=O)(O)C2CN21 | 65.7 ± 0.6 |

| isomer | energy |
|---|---|
| CC=C=C1CPS[C@H](C)[C@@H]1O | 0.0 |
| CC=C=C(CP)C(O)C(C)=S | 26.7 ± 0.8 |
| C/C(=C/O)SC(C)C#CCP | 28.3 ± 0.8 |

| isomer | energy |
|---|---|
| C=C(O)/N=C1\OCC1F | 0.0 |
| CC(=O)N=C=C(F)CO | 2.8 ± 0.7 |
| C=C(O)/N=C/C1(F)CO1 | 8.1 ± 0.7 |
| CC1(O)N=C1/C(F)=C\O | 10.6 ± 0.7 |
| C=C(O)N=C=C(F)CO | 17.0 ± 0.7 |

| isomer | energy |
|---|---|
| CC(=O)N(C)CP | 0.0 |
| C=NC(C)(C)OP | 11.5 ± 0.5 |
| C=NCC(C)(O)P | 21.1 ± 0.5 |
| C=C(CNC)OP | 21.2 ± 0.5 |
| CN1CC1(C)OP | 29.4 ± 0.5 |
| CNC/C(C)=[O+]/[PH-] | 46.5 ± 0.5 |

| isomer | energy |
|---|---|
| CC(=O)C1CN1P(C)C | 0.0 |
| C=C(O)C1CN1P(C)C | 8.5 ± 0.6 |
| C/C(O)=C1/CN1P(C)C | 22.1 ± 0.6 |